Computed reactions and their energies (gas phase, electronic energies; products apart; closed-shell steps only; machine-learned potential)

C[C@]1(N=S)C[C@H](N)N1O

| product | reaction energy (kcal/mol) |
|---|---|
| C[C@]1(N=[SH+])C[C@H](N)N1[O-] | 7.5 ± 2.1 |

CCCC(CN)CCN

| product | reaction energy (kcal/mol) |
|---|---|
| C=CC(CN)CCC.N | 13.4 ± 0.6 |
| C.C=CC(CN)CCN | 19.7 ± 0.6 |